Loss of hydrogen chloride, calculated (gas phase, no zero-point energy; products apart; closed-shell steps only; ±0.5 kcal/mol)

(barrier, reaction energy; kcal/mol)
CCC(Cl)=C=C(C)N>>CCC#CC(C)=N.Cl  19.9  12.5
S[C@@H]1CN=C[C@@H]1Cl>>Cl.SC1C=CN=C1  48.2  14.9
CC(Cl)C=C1CC1>>C=CC=C1CC1.Cl  48.9  17.1
C[C@@H](Cl)[C@H](P)N(C)C>>C=CC(P)N(C)C.Cl  57.4  20.8
S/C=C(\Cl)CCCl>>Cl.S=C=CCCCl  66.6  20.5
C=C(Cl)C(N)CC>>C#CC(N)CC.Cl  69.0  32.1